Calculated reactions, lowest barriers found (electronic energies, gas phase; reactants and products apart; closed-shell steps only)

From C=C(Cl)CN(OC)OC
→ C=C(Cl)/C=N/OC.CO: activation energy 50.7 ± 0.7 kcal/mol, energy change -20.3 ± 0.6 kcal/mol  (loss of methanol)
→ C=C(Cl)CN=O.COC: activation energy 76.9 ± 0.6 kcal/mol, energy change -1.9 ± 0.6 kcal/mol
→ C=C=CN(OC)OC.Cl: activation energy 78.5 ± 0.6 kcal/mol, energy change 33.9 ± 0.6 kcal/mol  (loss of hydrogen chloride)
→ C=C(Cl)CN(CO)OC: activation energy 80.0 ± 2.2 kcal/mol, energy change -34.5 ± 0.6 kcal/mol
→ C=C(Cl)N(COC)OC: activation energy 83.5 ± 0.6 kcal/mol, energy change -22.0 ± 0.6 kcal/mol

* * *

From N=C1O[C@@H](CN)O[C@@H]1N
→ N=C1NC[C@H](O)O[C@@H]1N: activation energy 53.3 ± 0.6 kcal/mol, energy change -4.3 ± 0.6 kcal/mol
→ N[C@H]1O[C@@H]2CN[C@@]1(N)O2: activation energy 56.4 ± 0.6 kcal/mol, energy change -3.1 ± 0.6 kcal/mol
→ N=CC(=N)OC(O)CN: activation energy 63.2 ± 0.6 kcal/mol, energy change 6.2 ± 0.6 kcal/mol
→ N#C[C@@H](N)O[C@@H](O)CN: activation energy 73.2 ± 0.6 kcal/mol, energy change 2.6 ± 0.6 kcal/mol
→ N=CC(N)OC(=O)CN: activation energy 81.8 ± 0.6 kcal/mol, energy change -1.7 ± 0.6 kcal/mol
→ NCC1OC(N)=C(N)O1: activation energy 84.6 ± 0.6 kcal/mol, energy change 15.7 ± 0.6 kcal/mol  ([1,3] hydrogen shift)

* * *

From C=C1C(=O)COC1=O
→ O=C1COC2=C1CO2: activation energy 67.4 ± 0.3 kcal/mol, energy change 51.4 ± 0.3 kcal/mol  (ring closure (ring of 4))
→ C=C1C(=O)OC=C1O: activation energy 80.1 ± 0.3 kcal/mol, energy change 10.7 ± 0.3 kcal/mol  ([1,3] hydrogen shift)
→ C=C(C=O)C(=O)C=O: activation energy 86.7 ± 0.4 kcal/mol, energy change 25.7 ± 0.3 kcal/mol
→ O=C1COC2(O)C=C12: activation energy 89.4 ± 0.4 kcal/mol, energy change 75.8 ± 0.3 kcal/mol
→ CC(=C=O)C(=O)C=O: activation energy 93.8 ± 2.0 kcal/mol, energy change 13.6 ± 0.3 kcal/mol

* * *

From C=CC1(C=C=N)NNCC1=C
→ C=C1CNN[C@]12[C@H](C#N)[C@@H]2C: activation energy 34.1 ± 0.8 kcal/mol, energy change -23.2 ± 0.8 kcal/mol
→ C=C1CNN[C@@]12[C@@H](C)[C@@H]2C#N: activation energy 48.4 ± 0.8 kcal/mol, energy change -22.1 ± 0.8 kcal/mol
→ C=C.C=C1CNN=C1C=C=N: activation energy 65.8 ± 0.8 kcal/mol, energy change 5.5 ± 0.8 kcal/mol  (loss of ethylene)
→ N=C=CC12CCCC1=CNN2: activation energy 72.3 ± 0.8 kcal/mol, energy change -15.8 ± 0.8 kcal/mol

* * *

From C=C(Br)C1=NC1.N/C=C\CF
→ N[C@@H]1[C@H](CF)CC(Br)=C2CN21: activation energy 19.7 ± 0.8 kcal/mol, energy change -27.6 ± 0.8 kcal/mol  ([4+2] cycloaddition)
→ C[C@@](Br)(C1=NC1)[C@H](N)/C=C\F: activation energy 31.6 ± 0.8 kcal/mol, energy change -22.6 ± 0.8 kcal/mol  (addition)
→ N=C[C@@H](CF)C[C@@H](Br)C1=NC1: activation energy 34.0 ± 0.8 kcal/mol, energy change -22.7 ± 0.8 kcal/mol  (addition)
→ C[C@@](Br)(C1=NC1)[C@@H](C=N)CF: activation energy 41.3 ± 0.8 kcal/mol, energy change -24.7 ± 0.8 kcal/mol  (addition)
→ C=C(Br)C1=CN1C(N)CCF: activation energy 43.7 ± 0.8 kcal/mol, energy change 13.2 ± 0.8 kcal/mol  (addition)

* * *

From C=NC1=C(C)C1.FC1OC=C1Br
→ C[C@@]12CC1=NC[C@]1(Br)[C@@H](F)O[C@@H]12: activation energy 13.1 ± 0.8 kcal/mol, energy change -63.9 ± 0.8 kcal/mol  ([4+2] cycloaddition)
→ C[C@@]12CC1=NC[C@@H]1O[C@@H](F)[C@@]12Br: activation energy 20.6 ± 0.8 kcal/mol, energy change -60.0 ± 0.8 kcal/mol  ([4+2] cycloaddition)
→ C=N[C@@]1([C@@H]2O[C@@H](F)[C@H]2Br)CC1=C: activation energy 29.3 ± 0.8 kcal/mol, energy change -48.5 ± 0.8 kcal/mol  (addition)